[1,5] hydrogen shift: 19 computed examples (gas phase, electronic energies; closed-shell steps only; from a machine-learned potential)

barrier, reaction energy in kcal/mol
CC1O/C(=C/O)CN1C → CC1O/C(=C/[O-])C[NH+]1C: 49 ± 1, 37 ± 1
C1=CC2CCC=C1O2 → C1=CC2=CCC(C1)O2: 52 ± 1, -2 ± 1
C/N=C\C(C#N)=C\CBr → C/N=C\C(=C=N)/C=C/Br: 60 ± 1, 24 ± 1
C=C(Br)C1=CCC1CC → CCC1C=C/C1=C(\C)Br: 82 ± 1, 1 ± 1
NCC/C(N)=C(/C=S)SCN → N=C(CCN)/C(=C\S)SCN: 12 ± 1, 11 ± 1
C#CCC(=O)/C=C(/[O-])CC(C)C → [C-]#CCC(=O)CC(=O)CC(C)C: 54 ± 1, 28 ± 1
C=C(O)/C(=N\C)OC → C=N/C(OC)=C(\C)O: 45 ± 1, 9 ± 1
C=C(S)C1=C(CO)CN1 → C/C(S)=C1/NC/C1=C/O: 43 ± 1, -7 ± 1
C/C=C(/F)C(=O)C(C)CF → C=C/C(F)=C(\O)C(C)CF: 35 ± 1, 11 ± 1
CCCC(=O)/C(F)=C\O → CCC/C(O)=C(\F)C=O: 6 ± 1, 1 ± 1
CC1=C(CS)C(=C=O)CO1 → C=C1OCC(C=O)=C1CS: 86 ± 1, -6 ± 1
C=C=CC(=C/N)/C(S)=C\C → C=C=C/C(C=N)=C(\S)CC: 29 ± 1, 0 ± 1
C=C=C(F)/C(=C\CC)C(=C)Cl → C=C/C(F)=C(\C=C/C)C(=C)Cl: 29 ± 1, -18 ± 1
C=CC(C=C)=NO → C=C/C(=C/C)N=O: 35 ± 1, 14 ± 1
C/C=C(C=O)/N=C/C=N → CC/C(C=O)=N\C=C=N: 75 ± 1, 6 ± 1
CC1=C=C(O)N=C1C → C=C1N=C(O)C=C1C: 64 ± 2, -70 ± 2
C/C=C(C=O)/N=C/C=N → C=CC(=C\O)/N=C/C=N: 30 ± 1, 5 ± 1
C=C=C(F)/C(=C\CC)C(=C)Cl → C=C/C(F)=C(\C=C\C)C(=C)Cl: 28 ± 1, -20 ± 1
C#CC(C#C)=NN → C#CC(=C=C)N=N: 39 ± 1, 7 ± 1